Calculated reactions, lowest barriers found (gas phase, electronic energies; products apart; from a machine-learned potential)

{"reactant": "CC(C)(O)C(=C=N)C#CN", "reactions_kj_mol": [{"product": "CC(C)(O)C(=C=CN)C#N", "barrier": 200, "reaction_energy": -108, "error": 3, "type": "[1,5] hydrogen shift"}, {"product": "CC(C)=O.N=C=C=C=CN", "barrier": 208, "reaction_energy": 76, "error": 3, "type": "loss of acetone"}, {"product": "CC1(C)OC([C]N)C1=C=N", "barrier": 251, "reaction_energy": 101, "error": 3}, {"product": "CC1(C)OC1(C#CN)C=N", "barrier": 252, "reaction_energy": 22, "error": 9}, {"product": "CC1(O)CC(=N)C1=C=CN", "barrier": 278, "reaction_energy": -21, "error": 9}, {"product": "CC(C)=O.N=C=CC#CN", "barrier": 301, "reaction_energy": 54, "error": 3, "type": "loss of acetone"}]}